Lowest calculated barriers found (gas phase, no zero-point energy; relative to separate molecules; ±0.9 kcal/mol)

From NCC1=C(Cl)N1.[C-]#[N+]/N=C(\C)Cl

| product | barrier (kcal/mol) | reaction energy (kcal/mol) |
|---|---|---|
| [CH]N(/N=C(\C)Cl)C1(CN)N=C1Cl | 16 | -27 |